Computed reactions and their energies (gas phase, electronic energies; relative to separate molecules; ±0.8 kcal/mol)

CC1([PH2:3])CCO1.NN=[C:1]=[C:2]=O → CC1([PH:3]/[C:1](=N/N)[CH:2]=O)CCO1 (addition): broken P3–H4; formed C1–P3, C2–H4; energy change -50.5 kcal/mol

NN=[C:1]=C=[O:2].PC1([CH3:3])CCO1 → N/N=[C:1](\[C][OH:2])[CH2:3]C1(P)CCO1 (addition): broken C3–H4; formed C1–C3, O2–H4; energy change 1.3 kcal/mol